Substitution at carbon: 4 computed examples (gas phase, no zero-point energy; relative to the pair in contact; products in contact; closed-shell steps only; machine-learned potential, ±4 kJ/mol)

reaction energy in kJ/mol
C=[N+]([O-])[O-].COC(=O)/C=C/N(C)C>>C/N=C/C=C(\[O-])OC.CC[N+](=O)[O-]  -37
C=[N+]([O-])[O-].COS(=O)(=O)OCCF>>C=[N+]([O-])OC.O=S(=O)([O-])OCCF  -113
C=[N+]([O-])[O-].ClCc1ccncc1>>O=[N+]([O-])CCc1ccncc1.[Cl-]  -162
COS(=O)(=O)COC(F)(F)F.[Cl-]>>COS(=O)[O-].FC(F)(F)OCCl  21